Computed barriers and reaction energies (gas phase, no zero-point energy; reactants and products apart; ±3 kJ/mol)

C=N[CH:1](C(C)=[S:2])/C(C)=N\[NH2:3]>>C=N[C:1](/C(C)=N\[NH2:3])=C(\C)[SH:2]
broken C1–H4, N3–H5; formed S2–H5, N3–H4
ΔE -17 kJ/mol; Ea = 101 kJ/mol

CC(=S)[CH:3](/C(C)=[N:4]\N)[N:2]=[CH2:1]>>CC(=S)/[CH:3]=C(\C)[NH:4]N.[CH:1]#[N:2]
broken C1–H5, N2–C3; formed N4–H5
ΔE 22 kJ/mol; Ea = 226 kJ/mol


Cn1cc(Br)sc1=N.F[C:2]1([NH2:1])O[O:3]1>>Cn1cc(Br)sc1=N.F[C:2](O[OH:3])=[NH:1]
broken N1–H4, C2–O3; formed O3–H4
ΔE -1 kJ/mol; Ea = 100 kJ/mol